Easiest reactions found, calculated (gas phase, no zero-point energy; products apart; closed-shell steps only; from a machine-learned potential)

C=C(C)CN(C=O)CCF

| product | barrier (kcal/mol) | reaction energy (kcal/mol) | kind |
|---|---|---|---|
| C=C(C)CO/C=N/CCF | 59.6 ± 0.7 | 18.1 ± 0.7 | [3,3] sigmatropic shift |
| C=C1CC(O)N(CCF)C1 | 65.2 ± 0.7 | 11.5 ± 0.7 |  |
| C=CN(C=O)CC(=C)C.F | 67.4 ± 0.7 | 9.2 ± 0.7 | loss of hydrogen fluoride |
| C=C(C)C.O=C=NCCF | 70.0 ± 0.7 | 10.1 ± 0.7 |  |
| CC1=CC(O)N(CCF)C1 | 87.2 ± 0.7 | 8.0 ± 0.7 |  |
| C=C(C)CNC=O.C=CF | 95.4 ± 0.7 | 21.2 ± 0.7 |  |

CCCN(C=O)CCCO

| product | barrier (kcal/mol) | reaction energy (kcal/mol) | kind |
|---|---|---|---|
| C=CCO.CCC/N=C/O | 65.4 ± 0.7 | 32.6 ± 0.7 |  |
| C=CC.O/C=N\CCCO | 76.0 ± 0.7 | 30.6 ± 0.7 | loss of propene |
| C=CO.CCCN(C)C=O | 88.2 ± 2.1 | 20.7 ± 0.7 |  |
| C=O.CCCN(C=O)CC | 94.8 ± 0.7 | 18.4 ± 0.7 | loss of formaldehyde |

CN(C=O)Cc1ccc(C(F)(F)F)cc1

| product | barrier (kcal/mol) | reaction energy (kcal/mol) | kind |
|---|---|---|---|
| C=C1C=CC(C(F)(F)F)=CC1O/C=N/C | 71.2 ± 1.1 | 47.6 ± 1.1 | [3,3] sigmatropic shift |
| C=C1C=CC(C(F)(F)F)=CC1.C=NC=O | 78.0 ± 1.1 | 60.5 ± 1.1 |  |
| C=C1C=CC(C(F)(F)F)=CC1.CN=C=O | 84.7 ± 1.1 | 40.5 ± 1.1 |  |

N#CCCN(C=O)CC=O

| product | barrier (kcal/mol) | reaction energy (kcal/mol) | kind |
|---|---|---|---|
| O=CN1CC=C=NC(O)C1 | 54.2 ± 0.7 | 32.9 ± 0.7 |  |
| N=C1CCN(C=O)C=CO1 | 62.2 ± 0.8 | 5.7 ± 0.7 |  |
| O=CCN1CC=C=NC1O | 68.9 ± 0.7 | 65.5 ± 0.8 |  |
| C=CC#N.O=CCNC=O | 74.2 ± 0.7 | 18.7 ± 0.7 |  |
| C=C=O.N#CCC/N=C/O | 87.8 ± 0.7 | 26.6 ± 0.7 | loss of ketene |
| N=C1CCN(C=O)C1C=O | 89.9 ± 0.7 | 0.9 ± 0.7 |  |

C=C(C)CN(C=O)CCC

| product | barrier (kcal/mol) | reaction energy (kcal/mol) | kind |
|---|---|---|---|
| C=C(C)CO/C=N\CCC | 69.9 ± 0.7 | 21.8 ± 0.7 | [3,3] sigmatropic shift |
| C=C(C)C.CCCN=C=O | 71.1 ± 0.7 | 9.2 ± 0.7 |  |
| C=C1COCN(CCC)C1 | 74.1 ± 0.7 | 23.1 ± 0.7 |  |
| C=C(C)CNC=O.C=CC | 89.9 ± 0.7 | 20.9 ± 0.7 | loss of propene |
| C=C(C)/C=N/CCC.C=O | 90.1 ± 0.7 | 36.0 ± 0.7 | loss of formaldehyde |

CC(C)(C)CN(C=O)CCC(=O)O

| product | barrier (kcal/mol) | reaction energy (kcal/mol) | kind |
|---|---|---|---|
| CCN(C=O)CC(C)(C)C.O=C=O | 77.2 ± 0.9 | -5.2 ± 0.9 | loss of carbon dioxide |
| CC(C)(C)C.O=C=NCCC(=O)O | 92.8 ± 0.9 | 8.1 ± 0.9 |  |